Calculated reactions, lowest barriers found (gas phase, electronic energies; relative to separate molecules; ±0.8 kcal/mol)

Reactions of CN1SC1(F)F.CP1C2CN21

| product | barrier (kcal/mol) | reaction energy (kcal/mol) | kind |
|---|---|---|---|
| CN1P(C)C2CN2SC1(F)F | 32 | -42 |  |
| CN1S[C@]1(F)N1C[C@@H]1P(C)F | 73 | -50 |  |